Easiest computed reactions found for O=C1C=CC(=O)O1, by partner (gas phase, no zero-point energy; relative to separate molecules)

barrier and reaction energy in kcal/mol
formaldehyde oxide → O=C1C=CC2(OCOO2)O1   -5.5 ± 0.4   -44.4 ± 0.4
methylborane → CBC1CC(=O)OC1=O   -0.2 ± 0.7   -35.1 ± 0.6
diazomethane → O=C1OC(=O)[C@H]2CN=N[C@@H]12   6.8 ± 0.7   -32.7 ± 0.7
ozone → O=C1OC(=O)[C@H]2OOO[C@@H]12   7.9 ± 0.4   -45.1 ± 0.5
formonitrile oxide → O=C1OC(=O)[C@H]2C=NO[C@@H]12   10.1 ± 0.7   -38.4 ± 0.7
cyclopentadiene → O=C1OC(=O)[C@@H]2[C@H]1[C@H]1C=C[C@@H]2C1   10.3 ± 0.5   -30.9 ± 0.5
nitrone → CN1COC2(C=CC(=O)O2)O1   10.4 ± 0.8   -12.8 ± 0.8
isoprene → CC1=CC[C@H]2C(=O)OC(=O)[C@H]2C1   13.2 ± 0.5   -44.6 ± 0.5
dimethylamine → CN(C)C(=O)/C=C\C(=O)O   13.8 ± 0.7   -17.9 ± 0.7
2-methoxybutadiene → COC1=CC[C@H]2C(=O)OC(=O)[C@H]2C1   16.2 ± 0.5   -42.4 ± 0.5
pyrrole → O=C1OC(=O)[C@@H]2[C@H]1[C@@H]1C=C[C@H]2N1   17.1 ± 0.9   -6.0 ± 0.8
hydrazoic acid → O=C1OC(=O)[C@H]2N=NN[C@@H]12   17.7 ± 0.7   -17.8 ± 0.7
methylamine → CNC(=O)/C=C\C(=O)O   18.8 ± 0.6   -19.4 ± 0.6
hydroxyborane → O=C1C=CC(OBO)O1   19.7 ± 0.6   -42.6 ± 0.6
hydrogen bromide → O=C1C=CC(O)(Br)O1   19.8 ± 0.6   -0.3 ± 0.6
aniline → N[C@@]12C=C[C@@H](C=C1)[C@H]1C(=O)OC(=O)[C@H]12   21.0 ± 1.0   0.4 ± 1.0
vinyl alcohol → O=CCC1CC(=O)OC1=O   22.6 ± 0.4   -33.4 ± 0.4
hydroxylamine → O=C(O)/C=C\C(=O)NO   22.6 ± 0.6   -11.0 ± 0.6
phenol → O=C1OC(=O)[C@H]2[C@@H]1[C@@H]1C=C[C@@]2(O)C=C1   22.7 ± 0.6   -1.5 ± 0.6
pyridine → O=C1OC(=O)[C@H]2[C@@H]1[C@H]1C=C[C@@H]2N=C1   22.9 ± 0.9   -7.3 ± 0.9
hydrogen chloride → O=C1C=CC(O)(Cl)O1   25.5 ± 0.6   1.1 ± 0.6
1,3-butadiene → O=C1C=CC2(CC=CCO2)O1   31.2 ± 0.4   -16.9 ± 0.5
hydrazine → NNC1(O)C=CC(=O)O1   31.8 ± 0.7   -7.9 ± 0.6
methanol → COC(=O)/C=C\C(=O)O   32.4 ± 0.4   -16.3 ± 0.4
nitric acid → O=C1OC(=O)[C@H]2ON(O)O[C@@H]12   32.6 ± 0.8   0.4 ± 0.8
formic acid → O=COC1CC(=O)OC1=O   35.6 ± 0.4   -10.3 ± 0.4
methanethiol → CSC(C=C=O)C(=O)O   37.0 ± 0.7   2.1 ± 0.6
hydrogen peroxide → O=C1C=CC(O)(OO)O1   37.1 ± 0.4   -8.2 ± 0.4
hydrogen fluoride → O=C1C=CC(O)(F)O1   37.6 ± 0.6   -2.3 ± 0.6